Computed reactions, easiest found (gas phase, electronic energies; products apart; machine-learned potential, ±3 kJ/mol)

C#CN(C[SiH2]C)C(C)C
  CC(C)N1[C]C[SiH](C)C1   activation energy 168 kJ/mol   energy change -60 kJ/mol
  C=C=NC[SiH2]C.C=CC   activation energy 203 kJ/mol   energy change 25 kJ/mol
  C=[C-]/[N+](=C/[SiH2]C)C(C)C   activation energy 254 kJ/mol   energy change 90 kJ/mol
  C=[C-]/[N+](=C\[SiH2]C)C(C)C   activation energy 258 kJ/mol   energy change 85 kJ/mol
  C#C[NH+](C[SiH-]C)C(C)C   activation energy 269 kJ/mol   energy change 260 kJ/mol